Isomers, calculated energies in kcal/mol (gas phase, no zero-point energy; best shapes found; machine-learned potential, ±0.6 kcal/mol)

O=C(O)C1CCCOC1=O < C=CCC(C(=O)O)C(=O)O < C=CCC1C(=O)OC1(O)O
0.0, 5.5, 26.5

C[C@]1(F)COC(=O)[C@@H]1S < CC1(F)COC(O)=C1S < CC(F)(CO)C(S)=C=O < C[C@](F)(CO)[C@H]1SC1=O < CC(F)(CO)C(=S)C=O
0.0, 14.7, 27.8, 28.2, 29.8

OC1=NCC1Br < C=N/C(O)=C/Br < CN1C(=O)C1Br
0.0, 1.6, 15.1

CCCC(=O)Cl < CCC(Cl)C=O < C/C=C(\Cl)CO < C/C=C(/Cl)CO < CCC1(Cl)CO1 < [CH2-]/[O+]=C(/Cl)CC
0.0, 12.6, 21.1, 22.8, 31.1, 79.2

CC1C=CC(=N)NC1 < N=C1C=CC(CN)C1 < CC(/C=C\C#N)CN < NCC1=CC=C(N)C1 < C=CC(CN)CC#N < NC1=C[C@H]2[C@H](N)[C@H]2C1 < N=C1C[C@H]2CN[C@H]2C1 < C/C(=C\C=C=N)CN
0.0, 8.9, 10.7, 11.5, 14.2, 20.6, 21.3, 34.0

C=C1OP(C)C(C)S1 < C=CP(C)OC(C)=S < C/P=C/CSC(C)=O
0.0, 8.9, 14.1

N=C=NCC=O < NC1=NCC1=O < N=C1NCC1=O < C=NC(N)=C=O < N=C1N2CC12O
0.0, 0.1, 2.4, 16.4, 39.8

NC(=O)C(C(=O)O)C(=O)O < NC(O)=C(C(=O)O)C(=O)O < N=C(O)C(C(=O)O)C(=O)O
0.0, 3.1, 16.7

CC1=C(Cl)CCC(N)C1 < CC(C)=C(Cl)CCC=N < CC/C(Cl)=C(/C)CC=N < C=C(C)C(Cl)CCC=N < C[C@H]1C[C@@]2(N)CC[C@@]12Cl
0.0, 17.9, 18.0, 19.1, 25.3

CC(C)C(=O)CF < C=C(O)C(C)(C)F < CC(C)=C(O)CF
0.0, 3.0, 8.9